Easiest reactions found, calculated (gas phase, electronic energies; reactants and products apart)

Reactions of C/C=C/C#CCl.N/C=C/ON
1. C[C@H]1C=C=C(Cl)[C@@H](ON)[C@@H]1N; activation energy 25 ± 1 kcal/mol   ΔE -23 ± 1 kcal/mol
2. C[C@H](CC#CCl)[C@@H](C=N)ON; activation energy 25 ± 1 kcal/mol   ΔE -26 ± 1 kcal/mol
3. CC=C=C=C(Cl)C(N)CON; activation energy 30 ± 1 kcal/mol   ΔE -22 ± 1 kcal/mol
4. C=C[C@H](C#CCl)[C@H](CN)ON; activation energy 39 ± 1 kcal/mol   ΔE -19 ± 1 kcal/mol
5. CC(CC#CCl)N/C=C/ON; activation energy 45 ± 1 kcal/mol   ΔE -17 ± 1 kcal/mol

Reactions of C1ON2CCN2CS1
1. C=NCSCON=C; activation energy 34 ± 2 kcal/mol   ΔE -15 ± 1 kcal/mol
2. [CH-]1SCO[NH+]2CCN12; activation energy 71 ± 1 kcal/mol   ΔE 69 ± 1 kcal/mol
3. C=O.[S-]C[NH+]1CC=N1; activation energy 79 ± 1 kcal/mol   ΔE 19 ± 1 kcal/mol
4. N=C/C=N/CSCO; activation energy 88 ± 2 kcal/mol   ΔE -54 ± 1 kcal/mol

Reactions of C=CSC(=C)S.CC#COCl
1. C=C=C(CCSC(=C)S)OCl; activation energy 24 ± 1 kcal/mol   ΔE -36 ± 1 kcal/mol

Reactions of O=CC1C(=O)[S+]1[BH-]1CC1C(=O)O
1. O=C[C@H]1SB[C@@H](C(=O)O)CC1=O; activation energy 6 ± 1 kcal/mol   ΔE -64 ± 1 kcal/mol
2. O=C[C@H]1SBC[C@H](C(=O)O)C1=O; activation energy 7 ± 1 kcal/mol   ΔE -63 ± 1 kcal/mol

Reactions of CCN1SC/C1=N\O
1. C/C=N/C(CS)=N/O; activation energy 48 ± 2 kcal/mol   ΔE -17 ± 1 kcal/mol
2. C=S.CCN=C=NO; activation energy 51 ± 1 kcal/mol   ΔE 27 ± 1 kcal/mol
3. CC/N=[S+]/[CH-]C#N.O; activation energy 67 ± 1 kcal/mol   ΔE -10 ± 1 kcal/mol

Reactions of C=C(OC)[C@](N)(Cl)[C@@H](O)S
1. C=C(OC)C(=N)C(O)S.Cl; activation energy 25 ± 1 kcal/mol   ΔE 12 ± 1 kcal/mol
2. C=C(OC)C(N)(Cl)C=S.O; activation energy 38 ± 1 kcal/mol   ΔE 15 ± 1 kcal/mol
3. CO[C@@](C)(Cl)[C@@]1(N)S[C@@H]1O; activation energy 44 ± 1 kcal/mol   ΔE -1 ± 1 kcal/mol
4. CO/C(C)=C(\N)Cl.O=CS; activation energy 44 ± 1 kcal/mol   ΔE 14 ± 1 kcal/mol
5. C=C(OC)C(N)(Cl)C=O.S; activation energy 49 ± 1 kcal/mol   ΔE 14 ± 1 kcal/mol